Calculated barriers for different R in [R]C1COC1=O ([1,3] hydrogen shift) (gas phase, no zero-point energy; closed-shell steps only; lowest routes found)

R = isopropyl: CC(C)C1COC1=O → CC(C)C1=C(O)OC1

R,barrier / kJ/mol,reaction energy / kJ/mol
dihydroxyboryl,354 ± 2,103 ± 2
silyl,356 ± 2,112 ± 2
carboxy,358 ± 1,90 ± 1
acetyl,358 ± 1,103 ± 1
trimethylsilyl,361 ± 3,121 ± 3
cyano,361 ± 2,97 ± 2
ethynyl,366 ± 1,105 ± 1
propynyl,368 ± 1,109 ± 1
methylsulfonyl,371 ± 3,102 ± 3
mercapto,372 ± 2,116 ± 2
4-fluorophenyl,372 ± 4,112 ± 4
carbamoyl,372 ± 3,104 ± 2
methylsulfinyl,374 ± 2,129 ± 2
methylthio,376 ± 2,121 ± 2
vinyl,376 ± 1,115 ± 1
fluoromethyl,377 ± 2,128 ± 2
2-furyl,378 ± 2,113 ± 2
dimethylphosphino,378 ± 2,122 ± 2
trifluoromethyl,378 ± 3,121 ± 3
chloromethyl,378 ± 2,134 ± 2
difluoromethyl,380 ± 2,127 ± 2
4-cyanophenyl,380 ± 4,104 ± 4
oxiranyl,382 ± 1,131 ± 1
methoxymethyl,382 ± 1,140 ± 1
4-chlorophenyl,384 ± 4,110 ± 4
isopropenyl,384 ± 1,112 ± 1
4-pyridyl,385 ± 3,112 ± 3
4-aminophenyl,385 ± 4,117 ± 4
cyclopropyl,385 ± 1,138 ± 1
H,386 ± 1,138 ± 1
hydroxymethyl,387 ± 1,137 ± 1
methyl,388 ± 1,136 ± 1
2-hydroxyethyl,389 ± 1,137 ± 1
cyanomethyl,390 ± 2,126 ± 2
amino,390 ± 2,139 ± 2
bromo,391 ± 2,135 ± 2
isopropyl,391 ± 1,143 ± 1
tert-butyl,391 ± 2,142 ± 2
aminomethyl,393 ± 2,134 ± 2
chloro,394 ± 2,134 ± 2
allyl,394 ± 1,136 ± 1
benzyl,395 ± 2,133 ± 2
dimethylamino,395 ± 2,139 ± 2
trifluoromethoxy,397 ± 3,140 ± 3
acetamido,397 ± 3,115 ± 3
hydroxy,403 ± 1,147 ± 1
acetoxy,405 ± 2,150 ± 2
phenoxy,415 ± 2,146 ± 2
fluoro,417 ± 2,153 ± 2